Isomers by computed energy, kcal/mol (gas phase, no zero-point energy; best shapes found)

CP(C)C(Cl)CC[O-] < CP(C)[C-](Cl)CCO < [CH2-]P(C)C(Cl)CCO < CP(C)OCC[CH-]Cl
0.0, 2.5 ± 0.6, 5.2 ± 0.6, 12.9 ± 0.6

C[C@]1(Br)COCC[C@@H]1N < COCC(C)(Br)C(C)=N < C=C(N)C(C)(Br)COC < C=C(NBr)C(C)COC
0.0, 16.9 ± 0.6, 20.1 ± 0.6, 45.3 ± 0.6

C[C@H]1CN[C@H]2SC[C@@H]12 < C[C@H]1CNC[C@H]1C=S < C/C=C/NC/C=C\S < C=CCNC/C=C\S < CC1C[NH2+]C/C1=C\[S-] < C[C@]12C[NH2+]C[C@H]1[C@@H]2[S-]
0.0, 8.0 ± 0.6, 20.4 ± 0.6, 26.5 ± 0.6, 33.9 ± 0.6, 57.1 ± 0.6

CCC1=C(PCl)SC(C)C1 < C/C=C/C(CC)=C(\S)PCl < CC/C=C(/CC)C(=S)PCl
0.0, 17.7 ± 0.7, 20.0 ± 0.7

CSC1=CCC(S)C1 < CS[C@]12CC[C@H](C1)S2 < C/C=C(\CC=S)SC < CS/C(C)=C/CC=S < C/[S+]=C1/CCC([S-])C1
0.0, 6.2 ± 0.6, 16.8 ± 0.6, 18.4 ± 0.6, 44.6 ± 2.1

CC(C)(Br)C(C)(C)N=O < CC(C)(C)C(C)(Br)N=O < CC(C)(C)C(Br)CN=O
0.0, 2.4 ± 0.6, 5.0 ± 0.6

CC(=O)CP(=O)(O)O < C/C(O)=C/P(=O)(O)O < C=C(O)CP(=O)(O)O < C=P(O)(O)OC(C)=O
0.0, 2.7 ± 0.6, 11.4 ± 0.6, 35.7 ± 0.6

N=CC1(F)OC=CO1 < O=CC1NC=C(F)O1 < N=C[C@]1(F)O[C@@H]1C=O < F[C@]12O[C@H]3[C@H](N[C@H]31)O2 < N=C=C(F)OCC=O
0.0, 8.7 ± 0.6, 14.9 ± 0.6, 28.1 ± 0.6, 34.7 ± 0.6

ONC1(F)CCSC1 < CSCC/C(F)=N/O < CCSC/C(F)=N\O
0.0, 9.1 ± 0.6, 10.1 ± 0.6

O=P(O)(O)CCO < OP1(O)(O)CCO1 < OCC=P(O)(O)O < OC1CP1(O)(O)O
0.0, 16.1 ± 0.5, 39.8 ± 0.5, 61.3 ± 0.5